Isomers by computed energy, kJ/mol (gas phase, no zero-point energy; best shapes found; ±2 kJ/mol)

CC/C=C(\F)C(C)F  0
CC(F)C1(F)CCC1  3
C=CC[C@H](F)[C@@H](C)F  4
CCC/C(F)=C(/C)F  4